Computed barriers for different R in [R]C(O)(O)CCF (loss of water) (gas phase, electronic energies; products apart; lowest routes found; ±0.02 eV)

R = fluoromethyl: OC(O)(CF)CCF → O.O=C(CF)CCF

barrier, reaction energy (eV)
aminomethyl: 2.05, 0.48
vinyl: 1.97, 0.34
H: 1.96, 0.55
methoxy: 1.82, -0.07
difluoromethyl: 2.17, 0.57
methyl: 1.90, 0.43
fluoromethyl: 2.09, 0.55
methylthio: 1.77, -0.08